Computed barriers for different R in [R][SiH2]Cl with pyrrole (addition) (gas phase, no zero-point energy; relative to separate molecules; lowest routes found; machine-learned potential, ±0.6 kcal/mol)

R = mercapto: S[SiH2]Cl.c1cc[nH]c1 → S[Si@H](Cl)[C@H]1C=CCN1

barrier, kcal/mol
S[SiH2]Cl.c1cc[nH]c1 → S[Si@H](Cl)[C@H]1C=CCN1: 32
COC(=O)[SiH2]Cl.c1cc[nH]c1 → COC(=O)[Si@H](Cl)[C@H]1C=CCN1: 33
FC[SiH2]Cl.c1cc[nH]c1 → FC[Si@H](Cl)[C@H]1C=CCN1: 34
O[SiH2]Cl.c1cc[nH]c1 → O[Si@H](Cl)[C@H]1C=CCN1: 35
ClC[SiH2]Cl.c1cc[nH]c1 → ClC[Si@H](Cl)[C@H]1C=CCN1: 35
Cl[SiH2]C1CO1.c1cc[nH]c1 → Cl[Si@H]([C@H]1C=CCN1)[C@H]1CO1: 35
Cl[SiH2]C1CC1.c1cc[nH]c1 → Cl[Si@H](C1CC1)[C@@H]1C=CCN1: 36
NC[SiH2]Cl.c1cc[nH]c1 → NC[Si@H](Cl)[C@H]1C=CCN1: 37
[SiH3]Cl.c1cc[nH]c1 → Cl[SiH2]C1C=CCN1: 38